Calculated reaction energies (gas phase, no zero-point energy; reactants and products apart)

Reactant: C=CC.O=[O+][O-]
Product: CC1COOO1
Reaction energy: -239 ± 8 kJ/mol

---

Reactant: C/C=C\CCl.O=[O+][O-]
Product: C[C@H]1OOO[C@H]1CCl
Reaction energy: -243 ± 3 kJ/mol

---

Reactant: C/C=C\[SiH3].O=COO
Product: C[C@H]1O[C@H]1[SiH3].O=CO
Reaction energy: -198 ± 2 kJ/mol

---

Reactant: C=CC.O=COO
Product: CC1CO1.O=CO
Reaction energy: -208 ± 1 kJ/mol

Reactant: C=CC.O=COO
Product: C=CCC(O)OO
Reaction energy: -14 ± 1 kJ/mol

Reactant: C=CC.O=COO
Product: CC(CC=O)OO
Reaction energy: -40 ± 1 kJ/mol

---

Reactant: C/C=C\C#N.Oc1ccccc1
Product: C[C@H]1[C@@H](C#N)[C@H]2C=C[C@@H]1C(O)=C2
Reaction energy: 15 ± 4 kJ/mol

Reactant: C/C=C\C#N.Oc1ccccc1
Product: C[C@H](CC#N)[C@@H]1C=CC=CC1=O
Reaction energy: -13 ± 4 kJ/mol

Reactant: C/C=C\C#N.Oc1ccccc1
Product: CC[C@H](C#N)[C@H]1C=CC=CC1=O
Reaction energy: -9 ± 4 kJ/mol

Reactant: C/C=C\C#N.Oc1ccccc1
Product: C=C[C@H](C#N)[C@H]1C=C(O)C=CC1
Reaction energy: 62 ± 4 kJ/mol

Reactant: C/C=C\C#N.Oc1ccccc1
Product: C/C=C\C=N\C1C=CC=CC1=O
Reaction energy: 88 ± 4 kJ/mol

Reactant: C/C=C\C#N.Oc1ccccc1
Product: C[C@H]1C=C=N[C@@H]2C(O)=CC=C[C@H]12
Reaction energy: 213 ± 4 kJ/mol

Reactant: C/C=C\C#N.Oc1ccccc1
Product: C[C@H]1C=C=N[C@H]2C(O)=CC=C[C@@H]12
Reaction energy: 204 ± 4 kJ/mol

Reactant: C/C=C\C#N.Oc1ccccc1
Product: C[C@H]1C=C=N[C@H]2C=CC(O)=C[C@@H]12
Reaction energy: 220 ± 4 kJ/mol

Reactant: C/C=C\C#N.Oc1ccccc1
Product: CC(C=C=N)c1ccccc1O
Reaction energy: 15 ± 4 kJ/mol

Reactant: C/C=C\C#N.Oc1ccccc1
Product: CC(C=C=N)c1cccc(O)c1
Reaction energy: 16 ± 4 kJ/mol

---

Reactant: C/C=C\c1cccs1.Oc1ccccc1
Product: CC[C@H](c1cccs1)[C@@H]1C=CC=CC1=O
Reaction energy: -17 ± 4 kJ/mol

Reactant: C/C=C\c1cccs1.Oc1ccccc1
Product: C[C@H]1C=C2SC=C[C@@H]2[C@H]2C=CC=C[C@@]12O
Reaction energy: 49 ± 5 kJ/mol